Computed reactions and their energies (electronic energies, gas phase; products apart; from a machine-learned potential, ±0.02 eV)

C/C(=C/C#[C:1]C)[NH:2]C → C/C(C=C=[CH:1]C)=[N:2]\C ([1,5] hydrogen shift): broken N2–H3; formed C1–H3; ΔE 0.06 eV

C[C:1]#C/C=[C:2](/C)N[CH3:3] → C[C:1]1=C=C[CH:2](C)N[CH2:3]1 (rearrangement): broken C3–H4; formed C1–C3, C2–H4; ΔE 0.69 eV

* * *

C[C@H](O)[C@@H](C)[C@@H:1]([OH:2])[Br:3] → C[C@H](O)[C@@H](C)[CH:1]=[O:2].[BrH:3] (loss of hydrogen bromide): broken C1–Br3, O2–H4; formed Br3–H4; ΔE 0.48 eV

C[C@H](O)[C@@H:1](C)[C@@H:2](O)[Br:3] → C[C@H](O)[C@:1](C)([CH2:2]O)[Br:3] (rearrangement): broken C1–H4, C2–Br3; formed C1–Br3, C2–H4; ΔE -0.02 eV

C[C@@H]([C@@H](O)Br)[C@H:2]([CH3:1])[OH:3] → C[C@@H]([C@@H](O)Br)[CH:2]=[CH2:1].[OH2:3] (loss of water): broken C1–H4, C2–O3; formed O3–H4; ΔE 0.65 eV

C[C@H](O)[C@@H:1](C)[C@H:2](Br)[OH:3] → Br[CH:2]=[O:3].CC(O)[CH2:1]C (fragmentation): broken C1–C2, O3–H4; formed C1–H4; ΔE 0.60 eV

C[C@@H]([C@@H](O)Br)[C@H:2]([CH3:1])[OH:3] → C[C@@H]([C@@H](O)Br)[CH:2]=[O:3].[CH4:1] (loss of methane): broken C1–C2, O3–H4; formed C1–H4; ΔE 0.57 eV

C[C@H:1]([OH:2])[C@@H:3](C)[C@@H](O)Br → C[CH2:3]C(O)Br.C[CH:1]=[O:2] (loss of acetaldehyde): broken C1–C3, O2–H4; formed C3–H4; ΔE 0.60 eV